Easiest reactions found, calculated (electronic energies, gas phase; relative to separate molecules; products apart, ions in contact; closed-shell steps only; from a machine-learned potential)

C=C1SC1N.CC1=CCCP1
  C=C1PCC[C@@H]1[C@]1(C)S[C@H]1N   activation energy 143 ± 3 kJ/mol, energy change -123 ± 3 kJ/mol
  C=C(S)C=N.C=C1CCCP1   activation energy 190 ± 3 kJ/mol, energy change -17 ± 3 kJ/mol

NNCNCF
  C=NCNN.F   activation energy 195 ± 2 kJ/mol, energy change 64 ± 2 kJ/mol
  C=NCF.NN   activation energy 233 ± 2 kJ/mol, energy change 92 ± 2 kJ/mol
  C=NN.NCF   activation energy 266 ± 2 kJ/mol, energy change 41 ± 2 kJ/mol
  [NH3+]N[CH-]NCF   activation energy 271 ± 2 kJ/mol, energy change 262 ± 2 kJ/mol

CS[C@@H]1C(=O)O[C@H]1C
  C/C=C/SC.O=C=O   activation energy 170 ± 2 kJ/mol, energy change -52 ± 2 kJ/mol
  CC=O.CSC=C=O   activation energy 219 ± 2 kJ/mol, energy change 132 ± 2 kJ/mol

CCS/C(C)=C1/CO1
  C=C([O-])/C(C)=[S+]\CC   activation energy 117 ± 9 kJ/mol, energy change 18 ± 2 kJ/mol
  C=C.CC(=S)C1CO1   activation energy 205 ± 2 kJ/mol, energy change 60 ± 2 kJ/mol
  C/C(S)=C1\CO1.C=C   activation energy 280 ± 3 kJ/mol, energy change 108 ± 2 kJ/mol

CCC1(F)CC=NN1C
  CCc1ccnn1C.F   activation energy 138 ± 3 kJ/mol, energy change -36 ± 3 kJ/mol
  CCC1(F)C=C[N-][NH+]1C   activation energy 262 ± 3 kJ/mol, energy change 147 ± 3 kJ/mol
  C/C=C1\CC=N[NH+]1C.[F-]   activation energy 313 ± 3 kJ/mol, energy change 227 ± 3 kJ/mol
  CCC1(F)C[C]NN1C   activation energy 327 ± 3 kJ/mol, energy change 164 ± 3 kJ/mol
  C=NC(F)(CC)CC=N   activation energy 373 ± 3 kJ/mol, energy change 1 ± 3 kJ/mol

NC1(O)CC1=O.SCC1=C(Br)NO1
  N[C@@]1(O)C[C@]1(O)[C@@]1(CS)ON=C1Br   activation energy 52 ± 4 kJ/mol, energy change -209 ± 4 kJ/mol
  NC(=O)CC=O.SCC1=C(Br)NO1   activation energy 80 ± 4 kJ/mol, energy change -214 ± 4 kJ/mol
  N[C@@]1(O)C[C@]1(O)SCC1=C(Br)NO1   activation energy 108 ± 4 kJ/mol, energy change -130 ± 4 kJ/mol
  N[C@@]1(O)C=C1O[C@]1(CS)ON[C@H]1Br   activation energy 178 ± 4 kJ/mol, energy change -70 ± 4 kJ/mol

CCOC#CSNCS
  CCOC1[C]SNCS1   activation energy 135 ± 3 kJ/mol, energy change 1 ± 3 kJ/mol
  CCOC=C=S.N=CS   activation energy 146 ± 3 kJ/mol, energy change -21 ± 3 kJ/mol
  CCOC#CS[NH2+]C[S-]   activation energy 155 ± 3 kJ/mol, energy change 116 ± 3 kJ/mol
  C=NSC#COCC.S   activation energy 212 ± 3 kJ/mol, energy change 79 ± 3 kJ/mol
  C/C=[O+]\[C-]=C\SNCS   activation energy 268 ± 3 kJ/mol, energy change 155 ± 3 kJ/mol

CC(ON)/C(O)=C/CF
  C=CC(=O)C(C)ON.F   activation energy 113 ± 3 kJ/mol, energy change 15 ± 3 kJ/mol
  CC(ON)C(=O)CCF   activation energy 255 ± 3 kJ/mol, energy change -37 ± 3 kJ/mol
  C=C/C(O)=C/CF.NO   activation energy 265 ± 3 kJ/mol, energy change 71 ± 3 kJ/mol
  C=C=C(O)C(C)ON.F   activation energy 316 ± 3 kJ/mol, energy change 116 ± 3 kJ/mol

C[BH-](C)[O+]1CC1N
  CB(C)OCCN   activation energy 56 ± 2 kJ/mol, energy change -243 ± 2 kJ/mol
  C[BH-](C)OCC=[NH2+]   activation energy 60 ± 2 kJ/mol, energy change 10 ± 2 kJ/mol
  C[BH-](C)/[O+]=C\CN   activation energy 94 ± 2 kJ/mol, energy change -44 ± 2 kJ/mol
  CB(C)OC(C)N   activation energy 174 ± 2 kJ/mol, energy change -278 ± 2 kJ/mol

NCC1C=C(O)OC1
  NC[C@@H]1C[C@@H]1C(=O)O   activation energy 201 ± 2 kJ/mol, energy change -57 ± 2 kJ/mol
  NCC(C=C=O)CO   activation energy 214 ± 2 kJ/mol, energy change 37 ± 2 kJ/mol
  NCC1COC(=O)C1   activation energy 225 ± 2 kJ/mol, energy change -102 ± 2 kJ/mol
  O[C@@]12C[C@@H](CN1)CO2   activation energy 278 ± 2 kJ/mol, energy change -40 ± 2 kJ/mol
  C=N.OC1C=CCO1   activation energy 282 ± 2 kJ/mol, energy change 107 ± 2 kJ/mol

CC1(C)OOCC(=O)C1(N)F
  CC(C)=O.NC1(F)OCC1=O   activation energy 200 ± 9 kJ/mol, energy change -122 ± 3 kJ/mol
  CC1(C)OOCC(=O)C1=N.F   activation energy 208 ± 3 kJ/mol, energy change 51 ± 3 kJ/mol
  C=O.CC1(C)OC(=O)C1(N)F   activation energy 210 ± 9 kJ/mol, energy change -156 ± 3 kJ/mol
  CC1(C)OOCC1(O)C(=N)F   activation energy 210 ± 3 kJ/mol, energy change 20 ± 3 kJ/mol
  CC1(C)OOC[C@@]2(O)N[C@@]12F   activation energy 249 ± 3 kJ/mol, energy change 89 ± 3 kJ/mol
  CC(C)(OOC[C]O)C(=N)F   activation energy 335 ± 3 kJ/mol, energy change 284 ± 3 kJ/mol

C=C(C)C(O)=C1CC1
  C=C1CCC(C)=C1O   activation energy 167 ± 8 kJ/mol, energy change -150 ± 1 kJ/mol
  CC1(C)C(=O)C12CC2   activation energy 228 ± 2 kJ/mol, energy change 38 ± 1 kJ/mol